[1,3] shift of a group, calculated reaction energy (electronic energies, gas phase; closed-shell steps only; machine-learned potential)

reaction energy in kcal/mol
C=C1NCC1(Br)C=S | S=CC1=C(CBr)NC1 | -5.9 ± 0.6
OC#CCC=S | C=C=C(O)C=S | -18.0 ± 0.4
C=CN1CC1C=S | S=CC1CCC=N1 | -32.6 ± 0.5
C=CC(=O)S | O=C=CCS | +11.3 ± 0.4
F[C@]1(C#CBr)ON2S[C@@H]21 | FC1=C=C(Br)ON2SC12 | +0.3 ± 0.6
COC1COC=C1C | CO[C@H]1C[C@@]1(C)C=O | +6.1 ± 0.3
FCC1=CCSC1 | C=C(CF)C1CS1 | +16.5 ± 0.5
Cl/C=C(/Br)C1CC1 | ClC1CCC=C1Br | -26.6 ± 0.5
C[C@H]1C(N)=CO[Si@@H]1F | C/C=C(/N)[C@H]1O[Si@@H]1F | +35.8 ± 0.6
C=C[C@H](O)[C@@H]1CO1 | OC/C=C/C1CO1 | +0.9 ± 0.3
CNS/C(Br)=C(\F)C#CN=O | CNS/C(Br)=C(\F)C(=O)C#N | -82.5 ± 0.8
C=CC(O)F | OC/C=C/F | +9.2 ± 0.3
C=CC(O)C(=O)OC | COC(=O)/C=C\CO | -0.2 ± 0.3
C=CC(SC#N)[N+](=O)[O-] | C=CC(N=O)S(=O)C#N | +19.2 ± 0.6
O=S(=O)(Cl)Cc1ccc(Cl)cc1 | C=S(=O)(Cl)Oc1ccc(Cl)cc1 | +56.1 ± 0.8